Lowest calculated barriers found (gas phase, no zero-point energy; products apart; closed-shell steps only; from a machine-learned potential)

product, barrier, reaction energy (kJ/mol)

COC/C=C/O[Si](C)(C)C
C=CCO[Si](C)(C)C.C=O	211 ± 3	+56 ± 3  (loss of formaldehyde)
C=[Si](C)C.COCCC=O	287 ± 3	+290 ± 3
CS/N=C(/F)C(=O)O
CO/C(O)=C(/F)N=S	347 ± 9	+188 ± 9  ([1,5] shift of a group)
OC1(O)CSN=C1F	353 ± 2	+25 ± 2
CNC(Cl)C(C)=N
C/N=C/C(C)=N.Cl	107 ± 2	+51 ± 2  (loss of hydrogen chloride)
CNC(C)C(=N)Cl	249 ± 2	-1 ± 2
CN/C(Cl)=C(/C)N	282 ± 2	+12 ± 2  ([1,3] hydrogen shift)
C/C(N)=C/Cl.C=N	282 ± 2	+89 ± 2
C=C(N)C(Cl)NC	321 ± 2	+30 ± 2  ([1,3] hydrogen shift)
CC(=N)C=N.CCl	349 ± 2	+63 ± 2  (loss of chloromethane)